Loss of propene, calculated barrier and reaction energy (electronic energies, gas phase; products apart; closed-shell steps only)

(barrier, reaction energy; kJ/mol)
CC([SiH3])CO>>C=CC.O[SiH3]  159 ± 2  -46 ± 2
C=C(C)N(C)C(C)C>>C=CC.CN=C(C)C  225 ± 2  +65 ± 2
C=CCCC(CC)CO>>C=C(CC)CO.C=CC  243 ± 2  +86 ± 2
CC(C)OC(CS)ON>>C=CC.NOC(O)CS  288 ± 3  +76 ± 3
C=CCC(N)(O)SC>>C=CC.CSC(N)=O  182 ± 2  -24 ± 2
CC(C)OC(=S)C1CC=CC1>>C=CC.OC(=S)C1CC=CC1  258 ± 3  +80 ± 3